Calculated reactions, lowest barriers found (electronic energies, gas phase; products apart; closed-shell steps only; machine-learned potential)

# C=N/C=C(/O)N=O
  [O-][N+]1=C(O)C=NC1   ΔE = -115 ± 2 kJ/mol   barrier 25 ± 2 kJ/mol  (ring closure (ring of 5))
  C=NC1ON=C1O   ΔE = -4 ± 2 kJ/mol   barrier 176 ± 9 kJ/mol  (ring closure (ring of 4))
  C=NCC(=O)N=O   ΔE = +17 ± 9 kJ/mol   barrier 297 ± 2 kJ/mol  ([1,3] hydrogen shift)

# C=C=C(O)C(=N)O
  C=C=C(O)C(N)=O   ΔE = -47 ± 2 kJ/mol   barrier 149 ± 2 kJ/mol  ([1,3] hydrogen shift)
  C=CC1(O)OC1=N   ΔE = +36 ± 2 kJ/mol   barrier 195 ± 2 kJ/mol
  C=CC(=O)C(=N)O   ΔE = -100 ± 2 kJ/mol   barrier 223 ± 2 kJ/mol  ([1,3] hydrogen shift)
  C#C/C(O)=C(\N)O   ΔE = +36 ± 2 kJ/mol   barrier 243 ± 2 kJ/mol  ([1,5] hydrogen shift)
  CC#CO.N#CO   ΔE = +155 ± 2 kJ/mol   barrier 259 ± 2 kJ/mol
  C=C=CO.N=C=O   ΔE = +31 ± 2 kJ/mol   barrier 328 ± 2 kJ/mol  (loss of isocyanic acid)

# O=NC(CCO)c1ccc(Cl)cc1
  C=CC(N=O)c1ccc(Cl)cc1.O   ΔE = +56 ± 4 kJ/mol   barrier 294 ± 4 kJ/mol  (loss of water)
  O=N[C@H]1CCO[C@@H]2C=C(Cl)C=C[C@H]21   ΔE = +94 ± 4 kJ/mol   barrier 339 ± 4 kJ/mol
  O=N[C@H]1CCO[C@H]2C=C(Cl)C=C[C@H]12   ΔE = +89 ± 4 kJ/mol   barrier 342 ± 4 kJ/mol
  OCC/C(=N/O)c1ccc(Cl)cc1   ΔE = -78 ± 4 kJ/mol   barrier 365 ± 6 kJ/mol

# C#CCBCC
  C=C1CB1CC   ΔE = +22 ± 2 kJ/mol   barrier 167 ± 2 kJ/mol